Isomers, calculated energies in kcal/mol (electronic energies, gas phase; best shapes found; machine-learned potential)

BrC1SCC2=CCN=C21  0.0
C#C[C@@]1(N=C)CS[C@H]1Br  55.6 ± 0.6
C#CC(C)(N=C)C(=S)Br  56.2 ± 0.6

C1=CC2=CCC2C1  0.0
C1=CC2CCC=C12  4.3 ± 0.3
C1=CC=CCCC=1  4.9 ± 0.3
C1=CC2=C1CCC2  33.8 ± 0.3

CCCC#CC(=N)F  0.0
CCCC(F)=C=C=N  11.8 ± 0.6
CCC/C=C1N=C/1F  29.4 ± 0.6

CC1(C)CCCN1C=N  0.0
C=C(C)CCC/N=C/N  15.1 ± 0.6
CC(C)=CCC/N=C\N  15.7 ± 0.6
C=CCC(C)(C)/N=C\N  19.4 ± 0.6
CC1(C)C[CH-]C[NH+]1C=N  87.2 ± 0.6

CC/C([SiH3])=C\C1=NCC1  0.0
C=NC(=C)/C=C(/[SiH3])CC  0.1 ± 0.6
CC([SiH3])/C=C\C1=NCC1  0.2 ± 0.6
C/C=C(\[SiH3])C=C=NCC  2.7 ± 0.6
C=C([SiH3])/C=C1/CCN1C  8.9 ± 0.6

CC1CCC[SiH2]C1  0.0
C[SiH2]/C=C/C(C)C  14.6 ± 0.5
CC(C)/C=C/C[SiH3]  24.6 ± 0.5
CC(C)CC1C[SiH2]1  35.5 ± 0.5
CC(=[SiH2])CC(C)C  44.4 ± 0.5

ClC#C[SiH](Cl)C1CC1  0.0
C=CC[SiH]1C(Cl)=C1Cl  33.8 ± 0.6
ClC1=C(Cl)[SiH]1C1CC1  38.3 ± 0.6
Cl/C=C(\Cl)[SiH]=C1CC1  54.3 ± 0.6

C#C/C(=N\CO)C(Cl)Cl  0.0
OC/N=C/C#CC(Cl)Cl  1.9 ± 0.6
OC/N=C\C#CC(Cl)Cl  2.2 ± 0.6
C#C/C(=N/CO)C(Cl)Cl  3.0 ± 0.6
OC[N+]12C=C1[C-]2C(Cl)Cl  85.8 ± 0.6

C=CC/C(Br)=N/O  0.0
C=C/C=C(\Br)NO  10.4 ± 0.5
C[C@@H]1C[C@]1(Br)N=O  20.2 ± 0.5
C=C[C@@H]1[C@H](Br)N1O  24.8 ± 0.5

CSC/C(C)=C(/C)N  0.0
CSCC(C)(C)C=N  2.0 ± 0.6
C=C(N)C(C)CSC  3.2 ± 0.6
CSC[C@@]1(C)C[C@H]1N  12.4 ± 0.6